Computed activation energies (gas phase, no zero-point energy; relative to separate molecules; closed-shell steps only; from a machine-learned potential)

N[C@H]1S[C@@H]1O.[C]1CC#CN1
  C1#CN=CC1.NC(S)C=O   Ea = -11 ± 2 kcal/mol

---

C=C(C)/P(=[NH+]\C)=C(\C)[O-]
  C=N.CC(=O)P=C(C)C   Ea = 44 ± 1 kcal/mol

---

C/N=C(\SN)C(C)F
  C=NC(=S)C(C)F.N   Ea = 52 ± 1 kcal/mol
  C=C/C(=N/C)SN.F   Ea = 60 ± 1 kcal/mol
  CN/C(SN)=C(\C)F   Ea = 64 ± 1 kcal/mol
  C=N/C(=C\C)SN.F   Ea = 85 ± 1 kcal/mol
  C=N/C(=C/C)SN.F   Ea = 87 ± 1 kcal/mol

---

O=S(=O)(Cl)CCl.[CH2-][S+](C)C
  C[S+](C)C.O=S([O-])(Cl)=CCl   Ea = 5 ± 1 kcal/mol

---

S/C=C/SC1(S)CC1
  [S-]C1([SH+]/C=C/S)CC1   Ea = 46 ± 1 kcal/mol
  S=C1CC1.S=CCS   Ea = 47 ± 1 kcal/mol
  CCC(=S)S/C=C/S   Ea = 63 ± 2 kcal/mol

---

CCSC(CC)(CC)CO
  C=O.CCSC(CC)CC   Ea = 91 ± 1 kcal/mol

---

C=C1C[C@H]2NC[C@@H]1[C@H]2C
  C=CC1CC(C)=CCN1   Ea = 59 ± 1 kcal/mol
  C=C(C)[C@@H]1CN=C[C@@H]1C   Ea = 67 ± 2 kcal/mol
  C[C@@H]1[C@H]2CN[C@@H]1[C@@H]1C[C@H]21   Ea = 77 ± 2 kcal/mol
  C=N[C@@H]1CC(C)=C[C@H]1C   Ea = 82 ± 2 kcal/mol
  C=C1CC=NCC1CC   Ea = 103 ± 1 kcal/mol
  C#C[C@@H]1CN[C@H](C)[C@@H]1C   Ea = 110 ± 1 kcal/mol

---

CSC[C@H](O)[C@@H](N)S
  CSC[C@H](O)[C@@H]([NH3+])[S-]   Ea = 32 ± 1 kcal/mol
  CSCC(O)C=N.S   Ea = 47 ± 1 kcal/mol
  CSC/C=C(/N)S.O   Ea = 80 ± 1 kcal/mol
  CS[C@H](CO)[C@@H](N)S   Ea = 82 ± 1 kcal/mol

---

OC/N=C(/O)P
  O=C(P)NCO   Ea = 33 ± 1 kcal/mol
  C=NC(O)=P.O   Ea = 41 ± 1 kcal/mol
  C=O.N=C(O)P   Ea = 50 ± 1 kcal/mol
  O=C=NCO.P   Ea = 54 ± 1 kcal/mol
  C=NC(O)(O)P   Ea = 63 ± 1 kcal/mol

---

CCO[SiH2]CC(C)=C(C)C
  CC/[O+]=[Si-]/CC(C)C(C)C   Ea = 66 ± 2 kcal/mol
  CCO[SiH2]C1(C)CC1(C)C   Ea = 75 ± 2 kcal/mol
  CC(C)=C(C)C[SiH3].CC=O   Ea = 78 ± 1 kcal/mol
  C[C@H]1C[SiH2]O[C@@H](C)C1(C)C   Ea = 102 ± 1 kcal/mol

---

C=C(N=O)C1(C)CN1
  C/C(C=N)=C(/C)N=O   Ea = 61 ± 2 kcal/mol

---

N/C=C1\CCC1=O
  N[C]C1=C(O)CC1   Ea = 54 ± 1 kcal/mol